Calculated reactions, lowest barriers found (gas phase, no zero-point energy; reactants and products apart; closed-shell steps only; machine-learned potential)

From C[C@H](O)[C@@](O)(CN)/N=C/[SiH3]

| product | barrier (kcal/mol) | reaction energy (kcal/mol) | kind |
|---|---|---|---|
| C=N.CC(O)/C(O)=N/C[SiH3] | 50.8 ± 0.7 | 19.7 ± 0.7 |  |
| C=CO.NC/C(O)=N/C[SiH3] | 61.8 ± 0.7 | 21.6 ± 0.7 |  |
| C=CC(O)(CN)/N=C/[SiH3].O | 75.3 ± 0.7 | 19.1 ± 0.7 | loss of water |
| CC(O)C(=O)/N=C/[SiH3].CN | 85.5 ± 0.7 | 16.3 ± 0.7 | loss of methylamine |
| CC(O)/C(CN)=N\C=[SiH2].O | 87.7 ± 0.8 | 37.8 ± 0.7 | loss of water |


From COCc1ccncc1.c1c[nH]cn1

| product | barrier (kcal/mol) | reaction energy (kcal/mol) | kind |
|---|---|---|---|
| COCC1=C[C@H]2N=C[C@@H]1[C@H]1N=CN[C@H]12 | 37.9 ± 1.0 | 10.2 ± 1.0 | [4+2] cycloaddition |
| COCC1=CC=NCC1C1N=CC=N1 | 72.6 ± 1.0 | 21.8 ± 1.0 | addition |


From CCC1(Cl)NC=C1F

| product | barrier (kcal/mol) | reaction energy (kcal/mol) | kind |
|---|---|---|---|
| CC/C(Cl)=C(/F)C=N | 34.4 ± 0.6 | -19.2 ± 0.6 | ring opening |
| CCC1=NC=C1F.Cl | 48.5 ± 0.6 | 40.7 ± 0.6 | loss of hydrogen chloride |
| CCC1=C(F)C(Cl)N1 | 50.7 ± 0.6 | -0.8 ± 0.6 | [1,3] shift of a group |
| CC[C@]1(Cl)N2C[C@]21F | 75.9 ± 0.6 | 10.6 ± 0.6 |  |


From C=NC[C@H](C)[C@@H](O)F

| product | barrier (kcal/mol) | reaction energy (kcal/mol) | kind |
|---|---|---|---|
| C=NCC(C)C=O.F | 47.6 ± 0.6 | 15.3 ± 0.6 | loss of hydrogen fluoride |
| C=CC(O)F.C=NC | 63.1 ± 0.6 | 31.9 ± 0.6 |  |
| C=NC/C(C)=C/O.F | 63.7 ± 0.6 | 22.7 ± 0.6 | loss of hydrogen fluoride |


From CO.COCOC(C)=O

| product | barrier (kcal/mol) | reaction energy (kcal/mol) | kind |
|---|---|---|---|
| COCOC(C)(O)OC | 38.8 ± 0.4 | -1.6 ± 0.4 | addition |
| CC(=O)CO.COCO | 71.8 ± 0.4 | 5.2 ± 0.4 |  |
| C.COCOC(=O)OC | 80.2 ± 0.4 | -8.2 ± 0.4 |  |


From COCc1ccc(C)cc1

| product | barrier (kcal/mol) | reaction energy (kcal/mol) | kind |
|---|---|---|---|
| C=C1C=CC(C)=CC1.C=O | 63.8 ± 0.4 | 39.0 ± 0.4 | loss of formaldehyde |
| C=O.Cc1ccc(C)cc1 | 77.0 ± 2.0 | 7.9 ± 0.4 | loss of formaldehyde |
| C.Cc1ccc(C=O)cc1 | 88.0 ± 2.0 | -5.4 ± 0.4 | loss of methane |
| CC1=CC2COCC2=CC1 | 92.7 ± 2.0 | 16.6 ± 0.4 |  |
| CC1=C[C@H]2COC[C@@H]2C=C1 | 120.1 ± 0.4 | 20.0 ± 0.4 |  |